Calculated relative energies of isomers, kcal/mol (gas phase, electronic energies; best shapes found; ±0.6 kcal/mol)

isomer,energy
C[C@H]1CO[C@@](C)(CN)C1,0.0
C/C(=C\N)CC(C)CO,8.0
C/C(=C/N)CC(C)CO,9.2

---

isomer,energy
N#CNC1CC(=O)CO1,0.0
N=C=NC1CC(=O)CO1,3.2
N#C/N=C/CC(=O)CO,7.4
N=C=NC1C=C(O)CO1,13.5
N=C=NC1CC(O)=CO1,15.7
N=C/N=C\CC(=O)C=O,15.8

---

isomer,energy
Cc1ccc(C(CO)CO)cc1,0.0
CC1=CC=C2[C@H](CO)CO[C@H]2C1,23.4
CC1=C[C@H]2OC[C@@H](CO)[C@@H]2C=C1,30.4

---

isomer,energy
CO/C=C(/C)N,0.0
COC(C)C=N,1.2
CO/C(C)=C\N,1.3
C=C(CN)OC,2.5
CO[C@H]1C[C@H]1N,16.6
CO[C@H]1[CH-][C@H]1[NH3+],75.7

---

isomer,energy
C[SiH2]CC(=O)F,0.0
C=C(F)O[SiH2]C,2.1
C[SiH2]/C=C(\O)F,21.3

---

isomer,energy
CC/C=C(Cl)\C=N\CSCC,0.0
C=C/C(Cl)=C\N(C)CSCC,9.9
C=CC(Cl)(/C=N/C)[S+]([CH2-])CC,51.6